Calculated barriers (gas phase, electronic energies; closed-shell steps only)

{"reactant": "N[C@H]1CN[C@@](N)(O)C1", "reactions_kcal_mol": [{"product": "NC1=NCC(N)C1.O", "barrier": 35, "error": 1, "type": "loss of water"}, {"product": "N=C1CC(N)CN1.O", "barrier": 39, "error": 1, "type": "loss of water"}, {"product": "N.NC1CNC(=O)C1", "barrier": 40, "error": 1, "type": "loss of ammonia"}]}


{"reactant": "C=C(C)[C@H]1O[C@H](P)C1=N", "reactions_kcal_mol": [{"product": "C=C(C)C(O)C(=N)C=P", "barrier": 47, "error": 1}, {"product": "C=C(C)COC(P)C#N", "barrier": 83, "error": 1}]}


{"reactant": "CSCCC(C)(C)N", "reactions_kcal_mol": [{"product": "C=C(C)CCSC.N", "barrier": 73, "error": 1, "type": "loss of ammonia"}, {"product": "CSCC=C(C)C.N", "barrier": 74, "error": 1, "type": "loss of ammonia"}, {"product": "C.CSCCC(C)=N", "barrier": 85, "error": 2, "type": "loss of methane"}, {"product": "CC(C)=N.CCSC", "barrier": 99, "error": 1}, {"product": "C=C(C)N.CCSC", "barrier": 100, "error": 2}]}


{"reactant": "C[C@H]1S[C@](F)(Cl)[C@H]1F", "reactions_kcal_mol": [{"product": "CC1C(F)[C-](F)[S+]1Cl", "barrier": 48, "error": 1, "type": "[1,2] shift of a group"}, {"product": "C=C[C@H](F)[C@](F)(S)Cl", "barrier": 65, "error": 2}, {"product": "C/C=C\\F.FC(=S)Cl", "barrier": 66, "error": 2, "type": "retro-[2+2] cycloaddition"}, {"product": "F[C@H]1CCS[C@]1(F)Cl", "barrier": 79, "error": 1}]}


{"reactant": "CC1NNC(=S)C1=O", "reactions_kcal_mol": [{"product": "CC1NN=C(S)C1=O", "barrier": 37, "error": 1, "type": "[1,3] hydrogen shift"}, {"product": "Cc1[nH][nH]c(=S)c1O", "barrier": 68, "error": 1}, {"product": "CC(N=N)C(=O)C=S", "barrier": 76, "error": 1}, {"product": "C[C@H]1C(=O)[C@]2(S)NN12", "barrier": 76, "error": 1}]}


{"reactant": "C=CN(C)C(=C)C(C)O", "reactions_kcal_mol": [{"product": "C=C/[N+](C)=C(\\C)C(C)[O-]", "barrier": 47, "error": 1, "type": "[1,4] hydrogen shift"}, {"product": "C=CN(C)[C@]1(C)O[C@H]1C", "barrier": 51, "error": 1}, {"product": "C=C1[C@H](C)O[C@H](C)N1C", "barrier": 55, "error": 1}, {"product": "C=CC(=C)N(C)C=C.O", "barrier": 69, "error": 1, "type": "loss of water"}, {"product": "C=C1[C@H](O)C[C@H](C)N1C", "barrier": 85, "error": 1}, {"product": "C.C=CN(C)C(=C)C=O", "barrier": 93, "error": 1, "type": "loss of methane"}, {"product": "C=CN(C)C=C.CC=O", "barrier": 97, "error": 1, "type": "loss of acetaldehyde"}]}


{"reactant": "C=C(C)C/C(C)=C(\\O)S", "reactions_kcal_mol": [{"product": "C=C(C)CC(C)=C=S.O", "barrier": 40, "error": 1, "type": "loss of water"}, {"product": "CC1(C)CC1(C)C(=O)S", "barrier": 41, "error": 1}, {"product": "C=C(C)CC(C)C(O)=S", "barrier": 46, "error": 1}, {"product": "C=C(C)C(=O)S.C=CC", "barrier": 51, "error": 2, "type": "loss of propene"}, {"product": "C=C(C)CC(C)=C=O.S", "barrier": 52, "error": 1, "type": "loss of hydrogen sulfide"}]}


{"reactant": "C1OC[C@H]2OC[C@@H]12", "reactions_kcal_mol": [{"product": "C=CCOCC=O", "barrier": 64, "error": 1}, {"product": "C1=CCOC1.C=O", "barrier": 69, "error": 1, "type": "retro-[2+2] cycloaddition"}, {"product": "OCC1C=COC1", "barrier": 70, "error": 1}, {"product": "C1O[C@@H]2C[C@H]1CO2", "barrier": 77, "error": 1}, {"product": "O[C@@H]1CO[C@@H]2C[C@@H]21", "barrier": 102, "error": 2}, {"product": "C=C1COCC1O", "barrier": 103, "error": 1}]}


{"reactant": "CC[C@H](NO)[C@@H](C)Cl", "reactions_kcal_mol": [{"product": "CCC(=N)C(C)Cl.O", "barrier": 62, "error": 1, "type": "loss of water"}, {"product": "CC.CC(Cl)/C=N\\O", "barrier": 101, "error": 1, "type": "loss of ethane"}]}


{"reactant": "C=CCN=C=C1OC1(Br)CC", "reactions_kcal_mol": [{"product": "C=CC[N+]#C/C([O-])=C(\\Br)CC", "barrier": 23, "error": 2, "type": "ring opening"}, {"product": "C=C/C=N\\[C][C@H]1O[C@]1(Br)CC", "barrier": 44, "error": 1, "type": "[1,4] hydrogen shift"}, {"product": "C=C/C=N\\C#CC(O)(Br)CC", "barrier": 61, "error": 1}]}


{"reactant": "C=C(/C([SiH3])=C\\C)C(C)N", "reactions_kcal_mol": [{"product": "C=C=C([SiH3])CC.C=CN", "barrier": 68, "error": 1}, {"product": "C/C=C(/[SiH3])[C@]1(C)N[C@H]1C", "barrier": 73, "error": 1}, {"product": "C=C(C(C)N)C1([SiH3])CC1", "barrier": 74, "error": 1}]}


{"reactant": "CC(O)(C[SiH3])C(=O)N=N", "reactions_kcal_mol": [{"product": "CC(O)([C]O)C[SiH3].N#N", "barrier": 27, "error": 1, "type": "loss of nitrogen"}, {"product": "C[C@]1(O)C[SiH2][N+](=N)[C@@H]1[O-]", "barrier": 32, "error": 1}, {"product": "CC(=O)C[SiH3].NN=C=O", "barrier": 36, "error": 1}, {"product": "CC1(O)C[SiH2]O/C1=N\\N", "barrier": 48, "error": 1}, {"product": "C=C(O)C[SiH3].NN=C=O", "barrier": 51, "error": 1}]}